Calculated reaction energies (gas phase, electronic energies; relative to separate molecules; products apart, ions in contact; closed-shell steps only; from a machine-learned potential)

reactant: COC(=N)[BH-]1[NH2+]C1O
product: COC(=N)[BH-]1C=[NH+]1.O
reaction energy: 128 ± 2 kJ/mol

---

reactant: SC#CC1CCC=N1
product: [S-]C#CC1CCC=[NH+]1
reaction energy: 78 ± 2 kJ/mol

reactant: SC#CC1CCC=N1
product: S=C=CC1CCC=N1
reaction energy: -60 ± 2 kJ/mol

reactant: SC#CC1CCC=N1
product: S=C=C1C2CCCN12
reaction energy: 53 ± 2 kJ/mol

reactant: SC#CC1CCC=N1
product: S/C=C1\C2CC=CN12
reaction energy: 51 ± 2 kJ/mol

---

reactant: COC(CF)/N=N/CN
product: C=[NH2+].COC(CF)N=[N-]
reaction energy: 216 ± 9 kJ/mol

reactant: COC(CF)/N=N/CN
product: COC(CF)N/N=C/N
reaction energy: -37 ± 3 kJ/mol

reactant: COC(CF)/N=N/CN
product: CO/C(CF)=N/NCN
reaction energy: -31 ± 3 kJ/mol

reactant: COC(CF)/N=N/CN
product: C=C(/N=N/CN)OC.F
reaction energy: 45 ± 3 kJ/mol

---

reactant: N/C([O-])=N/COC(F)(F)F
product: F.N=C([O-])N1COC1(F)F
reaction energy: 11 ± 3 kJ/mol

---

reactant: CC(C)C1(N)CCS1
product: CC(C)C(=N)CCS
reaction energy: -3 ± 2 kJ/mol

reactant: CC(C)C1(N)CCS1
product: C=C.CC(C)C(N)=S
reaction energy: 50 ± 2 kJ/mol

reactant: CC(C)C1(N)CCS1
product: C[C@@H]1CCC[C@]1(N)S
reaction energy: -41 ± 2 kJ/mol

reactant: CC(C)C1(N)CCS1
product: CCSC(=N)C(C)C
reaction energy: -18 ± 2 kJ/mol

reactant: CC(C)C1(N)CCS1
product: CCC.N=C1CCS1
reaction energy: 66 ± 2 kJ/mol

---

reactant: C=N/C(P)=C/O.CS/N=C(\C)Cl
product: CSN1[C@@H](O)C(P)=NC[C@]1(C)Cl
reaction energy: -145 ± 4 kJ/mol

reactant: C=N/C(P)=C/O.CS/N=C(\C)Cl
product: CSN1CN=C(P)[C@@H](O)[C@]1(C)Cl
reaction energy: -135 ± 4 kJ/mol

---

reactant: CC1ON=C(CN)CN1C
product: C/C=[N+](\C)[CH-]/C(CN)=N\O
reaction energy: 149 ± 3 kJ/mol

reactant: CC1ON=C(CN)CN1C
product: C[C@@H]1ON[C@@]2(CN2)CN1C
reaction energy: 93 ± 3 kJ/mol

reactant: CC1ON=C(CN)CN1C
product: C/C=N/CC(C)(CN)N=O
reaction energy: 66 ± 3 kJ/mol

---

reactant: N=C[C@@H]1C[C@@H](Cl)OCO1
product: Cl.N=CC1C=COCO1
reaction energy: 83 ± 3 kJ/mol

reactant: N=C[C@@H]1C[C@@H](Cl)OCO1
product: N=CC(CC=O)OCCl
reaction energy: 30 ± 3 kJ/mol

reactant: N=C[C@@H]1C[C@@H](Cl)OCO1
product: N/C=C\CC(Cl)OC=O
reaction energy: -46 ± 3 kJ/mol

reactant: N=C[C@@H]1C[C@@H](Cl)OCO1
product: N=C/C=C/C(Cl)OCO
reaction energy: 39 ± 3 kJ/mol

reactant: N=C[C@@H]1C[C@@H](Cl)OCO1
product: N=CC(/C=C/Cl)OCO
reaction energy: 72 ± 3 kJ/mol

reactant: N=C[C@@H]1C[C@@H](Cl)OCO1
product: N=C=CCC(Cl)OCO
reaction energy: 68 ± 3 kJ/mol

reactant: N=C[C@@H]1C[C@@H](Cl)OCO1
product: N/C=C1\CC(Cl)OCO1
reaction energy: 10 ± 3 kJ/mol